Easiest reactions found, calculated (gas phase, no zero-point energy; products apart; closed-shell steps only)

reactant: CN(O)[C@@H]1C[C@@]1(C)O
product: CC(=O)C(C)N(C)O
reaction energy: -20.4 ± 0.6 kcal/mol
barrier: 61.6 ± 2.1 kcal/mol

reactant: CN(O)[C@@H]1C[C@@]1(C)O
product: C/N=C1\CC1(C)O.O
reaction energy: -10.2 ± 0.6 kcal/mol
barrier: 69.4 ± 0.6 kcal/mol

reactant: CN(O)[C@@H]1C[C@@]1(C)O
product: C=C1CC1N(C)O.O
reaction energy: 26.2 ± 0.6 kcal/mol
barrier: 79.4 ± 0.6 kcal/mol

reactant: CN(O)[C@@H]1C[C@@]1(C)O
product: CC1=CC1N(C)O.O
reaction energy: 34.5 ± 0.6 kcal/mol
barrier: 80.8 ± 0.6 kcal/mol

reactant: CN(O)[C@@H]1C[C@@]1(C)O
product: CC1=C(N(C)O)C1.O
reaction energy: 36.1 ± 0.6 kcal/mol
barrier: 85.0 ± 0.6 kcal/mol